[R]CF with isoprene (addition): calculated barriers against R (gas phase, electronic energies; relative to separate molecules; closed-shell steps only; lowest routes found; machine-learned potential)

R = silyl: C=CC(=C)C.FC[SiH3] → CC(C)=CCC(F)[SiH3]

| R | barrier (kcal/mol) | reaction energy (kcal/mol) |
|---|---|---|
| trimethylsilyl | 50.2 ± 2.1 | -23.8 ± 0.8 |
| silyl | 50.8 ± 2.1 | -23.8 ± 0.6 |
| dihydroxyboryl | 52.6 ± 2.1 | -23.8 ± 0.7 |
| chloro | 54.4 ± 2.1 | -26.2 ± 0.6 |
| fluoromethyl | 54.6 ± 2.1 | -24.5 ± 0.6 |
| bromo | 54.8 ± 2.1 | -26.4 ± 0.6 |
| 2-hydroxyethyl | 55.6 ± 2.1 | -24.8 ± 0.7 |
| H | 57.8 ± 2.1 | -24.0 ± 0.5 |